Computed barriers and reaction energies (gas phase, no zero-point energy; relative to separate molecules; machine-learned potential, ±4 kJ/mol)

C(c1onc[cH:2]1)=[CH2:1].C[C:3](OCN)=[S:4] → C[C@:3]1(OCN)[CH2:1]C=C2ON=C[C@@H:2]2[S:4]1 ([4+2] cycloaddition): formed C1–C3, C2–S4; ΔE = -3 kJ/mol, activation energy 151 kJ/mol

NCOC([CH3:3])=[S:4].c1cc([CH:2]=[CH2:1])on1 → NCOC(=[CH2:3])[S:4][CH:2](c1ccno1)[CH3:1] (addition): broken C3–H5; formed C1–H5, C2–S4; ΔE = -14 kJ/mol, activation energy 165 kJ/mol

C=C[c:1]1cc[n:2]o1.C[C:3](OCN)=[S:4] → C=C[C@:1]12C=C[N:2](O1)[S:4][C@@:3]2(C)OCN ([4+2] cycloaddition): formed C1–C3, N2–S4; ΔE = +153 kJ/mol, activation energy 212 kJ/mol

CC(=S)OC[NH2:3].c1cc([CH:2]=[CH2:1])on1 → CC(=S)OC[NH:3][CH2:1][CH2:2]c1ccno1 (addition): broken N3–H4; formed C1–N3, C2–H4; ΔE = -31 kJ/mol, activation energy 244 kJ/mol

CC(=S)O[CH2:3]N.c1cc([CH:2]=[CH2:1])on1 → CC(=S)O[CH:3](N)[CH2:1][CH2:2]c1ccno1 (addition): broken C3–H4; formed C1–C3, C2–H4; ΔE = -99 kJ/mol, activation energy 387 kJ/mol

C[C:1]#C[C:2]1(C)CC[SiH2:3]1 → C[C:1]1=C=[C:2](C)CC[SiH2:3]1 ([1,3] shift of a group): broken C2–Si3; formed C1–Si3; ΔE = -25 kJ/mol, activation energy 149 kJ/mol

CC1([C:2]#[C:1]C)CC[SiH2:3]1 → C[C@@]12CC[Si@@H:3]1/[C:2]2=[CH:1]/C (rearrangement): broken Si3–H4; formed C1–H4, C2–Si3; ΔE = +61 kJ/mol, activation energy 214 kJ/mol

C[C:2]1(C#C[CH3:1])CC[SiH2:3]1 → C[C:2](=C=C=[CH2:1])CC[SiH3:3] (rearrangement): broken C1–H4, C2–Si3; formed Si3–H4; ΔE = +57 kJ/mol, activation energy 262 kJ/mol